Computed reactant, transition state and product (electronic energies, gas phase; ±2 kJ/mol)

C=C(C(C)N)C(C)(C)N → C=C(C)C(=C)C(C)N.N (loss of ammonia)

25
reactant, positions in Å
C -1.806 -0.569 0.276
C -0.578 -0.081 0.084
C -0.343 1.419 0.005
C -1.595 2.264 0.204
N 0.356 1.740 -1.248
C 0.646 -0.995 -0.036
C 0.330 -2.429 0.374
C 1.777 -0.476 0.861
N 1.053 -1.049 -1.450
H -1.992 -1.629 0.355
H -2.667 0.075 0.360
H 0.350 1.677 0.810
H -2.332 2.061 -0.575
H -2.057 2.087 1.175
H -1.328 3.319 0.146
H 0.508 2.740 -1.302
H -0.242 1.495 -2.031
H -0.412 -2.869 -0.289
H -0.026 -2.483 1.402
H 1.240 -3.026 0.299
H 2.621 -1.165 0.808
H 2.122 0.501 0.526
H 1.463 -0.401 1.904
H 1.387 -0.133 -1.725
H 1.828 -1.697 -1.540

25
transition state, 296 kJ/mol above the reactant
C -1.828 -0.559 0.307
C -0.584 -0.096 0.173
C -0.311 1.381 -0.043
C -1.471 2.301 0.314
N 0.137 1.568 -1.443
C 0.614 -1.045 0.176
C 0.252 -2.507 0.362
C 1.781 -0.506 1.001
N 1.058 -1.160 -1.297
H -2.016 -1.616 0.402
H -2.680 0.107 0.317
H 0.536 1.664 0.583
H -2.325 2.129 -0.341
H -1.795 2.153 1.343
H -1.163 3.339 0.195
H 0.525 2.496 -1.557
H -0.679 1.527 -2.045
H 0.415 -2.116 -1.286
H -0.485 -2.696 1.142
H 1.161 -3.064 0.616
H 2.584 -1.244 0.998
H 2.184 0.441 0.635
H 1.462 -0.371 2.033
H 0.900 -0.307 -1.838
H 2.030 -1.445 -1.349

25
product, 43 kJ/mol relative to the reactant
C -1.906 -0.497 1.399
C -0.768 -0.100 0.817
C -0.555 1.308 0.305
C -1.759 2.223 0.474
N -0.081 1.218 -1.083
C 0.373 -1.039 0.661
C 0.175 -2.294 0.241
C 1.744 -0.526 0.995
N 2.259 -1.021 -2.476
H -1.995 -1.499 1.793
H -2.755 0.158 1.510
H 0.273 1.735 0.880
H -2.620 1.838 -0.074
H -2.036 2.336 1.521
H -1.522 3.211 0.080
H 0.050 2.148 -1.460
H -0.791 0.770 -1.651
H 1.489 -1.182 -1.838
H -0.811 -2.644 -0.032
H 1.001 -2.987 0.154
H 2.485 -1.313 0.885
H 2.016 0.291 0.327
H 1.775 -0.150 2.020
H 2.189 -0.047 -2.739
H 2.071 -1.563 -3.309

Changing bonds at start, saddle and product (Å; atoms numbered as listed): C6-N9 1.47, 1.54, 3.66; C7-H18 1.09, 1.70, 2.70; N9-H18 2.61, 1.15, 1.01


CCC(Br)CCO → Br.C/C=C/CCO (loss of hydrogen bromide)

18
reactant, positions in Å
C 1.620 1.219 1.772
C 1.168 0.010 0.967
C 0.129 0.314 -0.095
Br 0.891 1.528 -1.441
C -0.377 -0.934 -0.792
C -1.566 -0.700 -1.706
O -2.685 -0.173 -1.004
H 0.771 1.697 2.260
H 2.330 0.924 2.543
H 2.100 1.956 1.132
H 0.716 -0.725 1.639
H 2.024 -0.478 0.496
H -0.702 0.880 0.320
H -0.670 -1.646 -0.011
H 0.436 -1.394 -1.357
H -1.832 -1.631 -2.212
H -1.319 0.037 -2.466
H -3.054 -0.870 -0.460

18
transition state, 214 kJ/mol above the reactant
C 1.482 0.995 2.031
C 1.123 -0.061 1.011
C 0.008 0.098 0.177
Br 1.700 1.025 -1.903
C -0.605 -1.011 -0.582
C -1.499 -0.542 -1.718
O -2.513 0.326 -1.231
H 0.907 0.864 2.946
H 2.538 0.938 2.280
H 1.281 1.987 1.630
H 1.418 -1.085 1.215
H 1.692 0.231 -0.022
H -0.446 1.078 0.084
H -1.209 -1.560 0.154
H 0.172 -1.696 -0.924
H -1.926 -1.402 -2.234
H -0.902 0.032 -2.422
H -3.240 -0.204 -0.902

18
product, 76 kJ/mol relative to the reactant
C 1.481 1.033 1.995
C 0.898 -0.062 1.159
C -0.271 0.012 0.517
Br 2.506 0.873 -2.010
C -0.847 -1.088 -0.321
C -1.352 -0.589 -1.669
O -2.402 0.358 -1.531
H 1.650 0.691 3.016
H 2.447 1.352 1.601
H 0.821 1.898 2.026
H 1.477 -0.978 1.081
H 1.622 0.615 -0.918
H -0.859 0.923 0.586
H -1.688 -1.552 0.205
H -0.101 -1.870 -0.479
H -1.673 -1.435 -2.284
H -0.559 -0.071 -2.204
H -3.170 -0.098 -1.182

Changing bonds at start, saddle and product (Å; atoms numbered as listed): C2-H12 1.09, 1.22, 2.30; C3-Br4 1.97, 2.84, 3.85; Br4-H12 3.01, 2.04, 1.43